Loss of hydrogen fluoride, calculated barrier and reaction energy (gas phase, electronic energies; products apart; closed-shell steps only; ±0.6 kcal/mol)

barrier, reaction energy in kcal/mol
O[C@@]1(Cl)C[C@H]1OF → F.O=CCC(=O)Cl: 5, -99
COCCOC(=N)CCF → C=CC(=N)OCCOC.F: 62, 11
CC#CC(F)(CC)CN → CC#C/C(=C/C)CN.F: 61, 13
CCCC(C)(F)CCF → CC/C=C(\C)CCF.F: 60, 17
CCCC(=N)OCC(F)F → CCCC(=N)O/C=C/F.F: 74, 24